Easiest reactions found, calculated (gas phase, electronic energies; products apart; closed-shell steps only; machine-learned potential)

**CCB(C)SC#CF**
→ C=CB(C)S/C=C/F: Ea = 1.85 ± 0.02 eV; reaction energy -1.32 ± 0.02 eV
→ CB1CCC(F)[C]S1: Ea = 2.47 ± 0.03 eV; reaction energy 0.11 ± 0.09 eV
**C[C@](N)(S)O[C@H]1CN1**
→ C[C@]([NH3+])([S-])O[C@H]1CN1: Ea = 1.37 ± 0.02 eV; reaction energy 0.73 ± 0.02 eV  ([1,3] hydrogen shift)
**N=CC1CSCN1S**
→ C=NC(C=N)CSS: Ea = 2.41 ± 0.09 eV; reaction energy -0.06 ± 0.02 eV
→ C=C(C=N)N(S)CS: Ea = 3.44 ± 0.03 eV; reaction energy 0.56 ± 0.02 eV
→ N/C=C/CS/C=N\S: Ea = 3.60 ± 0.09 eV; reaction energy 0.14 ± 0.02 eV
→ C#N.SN1CCSC1: Ea = 3.82 ± 0.03 eV; reaction energy 0.30 ± 0.02 eV  (loss of hydrogen cyanide)
**NC[C@]1(O)O[C@]1(O)F**
→ NCC(O)(F)C(=O)O: Ea = 0.84 ± 0.02 eV; reaction energy -1.32 ± 0.02 eV
→ NCC(=O)C(O)(O)F: Ea = 0.98 ± 0.02 eV; reaction energy -0.87 ± 0.02 eV
→ NCC(O)(O)C(=O)F: Ea = 1.44 ± 0.02 eV; reaction energy -1.05 ± 0.02 eV
→ N/C=C(\O)C(O)(O)F: Ea = 1.56 ± 0.03 eV; reaction energy -0.61 ± 0.02 eV
**C=C(O)C(C)(C)C1(O)CCN1**
→ C=C(O)C(C)(C)C(=O)CCN: Ea = 1.42 ± 0.03 eV; reaction energy -0.59 ± 0.03 eV
→ CC1(C)[C@H](O)CN2CC[C@]21O: Ea = 4.59 ± 0.03 eV; reaction energy -0.33 ± 0.03 eV
→ C=C(O)C(C)C.OC1=NCC1: Ea = 4.70 ± 0.03 eV; reaction energy 0.67 ± 0.03 eV
**[BH3-]OC1=[O+]C(=O)C=C1**
→ BOC1C=CC(=O)O1: Ea = 0.62 ± 0.02 eV; reaction energy -1.41 ± 0.02 eV  ([1,3] hydrogen shift)